Computed activation energies (electronic energies, gas phase; closed-shell steps only; from a machine-learned potential, ±0.6 kcal/mol)

Start: FC1=C=CS[C@@H]2C[C@H]12

| product | barrier (kcal/mol) | kind |
|---|---|---|
| C#C/C(F)=C\CC=S | 14 |  |
| C#C/C(F)=C/CC=S | 33 |  |
| FC1=C=CSCC=C1 | 61 |  |
| C1=CC1.FC#CC=S | 80 | retro-[4+2] cycloaddition |
| C1=C=C2CC2SC=1.F | 87 | loss of hydrogen fluoride |

Start: C=NO[C@@]1(C)C[C@]1(C)S

| product | barrier (kcal/mol) | kind |
|---|---|---|
| C=NOC(C)CC(C)=S | 54 |  |
| C=NOC(C)(C)C(C)=S | 58 |  |
| C=C1CC1(C)S.CN=O | 72 |  |
| CC1=CC1(C)S.CN=O | 76 |  |

Start: CC(=O)CC(=N)[O-]

| product | barrier (kcal/mol) | kind |
|---|---|---|
| C=C([O-])CC(N)=O | 16 | [1,5] hydrogen shift |
| C=C([O-])NC(C)=O | 30 | [1,3] shift of a group |
| C/C([O-])=C\C(=N)O | 39 | [1,3] hydrogen shift |
| C/C([O-])=C\C(N)=O | 40 | [1,3] hydrogen shift |
| C/C([O-])=C/C(N)=O | 43 | [1,3] hydrogen shift |